Easiest reactions found, calculated (gas phase, electronic energies; reactants and products apart; closed-shell steps only)

reaction, reaction energy, barrier (eV)
CCCCNCO>>C=O.CCCCN,+0.76 ± 0.02,1.74 ± 0.02
CCCCNCO>>C=NCCCC.O,+0.46 ± 0.02,2.34 ± 0.02
CCCCNCO>>C=NCO.CCC,+0.89 ± 0.02,4.48 ± 0.02
C=C(O)C(C)(ON)OCF>>C/C(O)=C(/C)ON.O=CF,+0.18 ± 0.03,2.01 ± 0.03
C=C(O)C(C)(ON)OCF>>CC(=O)C(C)(ON)OCF,-0.41 ± 0.03,2.71 ± 0.03
C=C(O)C(C)(ON)OCF>>C=C(O)C(=C)OCF.NO,+1.01 ± 0.03,3.13 ± 0.03
C=C(O)C(C)(ON)OCF>>C=C=O.CC(ON)OCF,+0.66 ± 0.03,3.63 ± 0.03
CN/C=C\S.N#C/C=N/CO>>C/N=C/C(S)C(=N)/C=N/CO,-0.52 ± 0.03,1.27 ± 0.03
C=C(N)C1=CCC1=O>>C=CC(=C=O)C(=C)N,+0.09 ± 0.02,1.26 ± 0.02
C=C(N)C1=CCC1=O>>CC(=N)C1=CCC1=O,-0.11 ± 0.02,2.91 ± 0.02
C=C(N)C1=CCC1=O>>C=C(N)[C@@]12C=C[C@@H]1O2,+2.01 ± 0.02,3.64 ± 0.09
C=C(N)C1=CCC1=O>>C=C(N)C1=C(O)C=C1,+1.93 ± 0.02,4.06 ± 0.03
COC(C)(C=S)CN>>C/C(=C/S)CN.C=O,+0.47 ± 0.02,1.88 ± 0.02
COC(C)(C=S)CN>>C/C(=C\S)CN.C=O,+0.44 ± 0.02,1.90 ± 0.02
COC(C)(C=S)CN>>C/C(C=S)=C\N.CO,+0.02 ± 0.02,2.95 ± 0.03
COC(C)(C=S)CN>>C=C(CN)OC.C=S,+1.07 ± 0.02,2.97 ± 0.02
C=CSC(C)(C)[SiH3]>>C=C(C)[SiH3].CC=S,+0.86 ± 0.02,1.92 ± 0.02
C=CSC(C)(C)[SiH3]>>CC(C)=[SiH2].CC=S,+1.66 ± 0.02,2.32 ± 0.02
C=CSC(C)(C)[SiH3]>>C=C(C)[SiH3].C=CS,+0.97 ± 0.02,2.86 ± 0.09
C=CSC(C)(C)[SiH3]>>CC1(C)SC1C[SiH3],-0.43 ± 0.02,3.20 ± 0.03
C=CSC(C)(C)[SiH3]>>C=CS.CC(C)=[SiH2],+1.78 ± 0.02,3.21 ± 0.02
C#CCCC=S.CS[Si](C)(O)P>>C=C(CCC=S)O[Si](C)(P)SC,-1.34 ± 0.04,2.29 ± 0.04
C#CCCC=S.CS[Si](C)(O)P>>CS[Si](C)(P)O/C=C/CCC=S,-1.18 ± 0.04,2.47 ± 0.04
C[C@@H]1C([SiH3])=CC[C@@H]1O>>CC1C=CC=C1[SiH3].O,+0.36 ± 0.02,2.84 ± 0.02
C[C@@H]1C([SiH3])=CC[C@@H]1O>>C=C[C@H]([SiH3])[C@@H](C)C=O,+0.51 ± 0.02,2.98 ± 0.02
C[C@@H]1C([SiH3])=CC[C@@H]1O>>C/C=C(\[SiH3])CCC=O,+0.46 ± 0.02,3.07 ± 0.02
C[C@@H]1C([SiH3])=CC[C@@H]1O>>C.OC1C=CC([SiH3])=C1,+0.94 ± 0.02,3.46 ± 0.02
C[C@@H]1C([SiH3])=CC[C@@H]1O>>C/C=C(/[SiH3])C(C)C=O,+0.38 ± 0.02,3.69 ± 0.02
C[C@@H]1C([SiH3])=CC[C@@H]1O>>CC/C([SiH3])=C\CC=O,+0.46 ± 0.02,3.72 ± 0.02